Easiest reactions found, calculated (gas phase, no zero-point energy; reactants and products apart; closed-shell steps only; ±0.5 kcal/mol)

Reactions of C=CO.N=CCCc1ccccc1

| product | barrier (kcal/mol) | reaction energy (kcal/mol) |
|---|---|---|
| NC(CC=O)CCc1ccccc1 | 14.9 | -27.3 |

* * *

Reactions of C=CC(=N)CCC(C)=O

| product | barrier (kcal/mol) | reaction energy (kcal/mol) |
|---|---|---|
| C=CC1=NC(C)(O)CC1 | 45.0 | -6.2 |
| CC1=CCC(=N)C(C)O1 | 55.1 | -0.5 |
| CC12CCC(=CCO1)N2 | 56.8 | 28.7 |
| C=CC(C)=O.CC=C=N | 63.0 | 36.0 |
| C=C=C(N)CCC(C)=O | 68.6 | 19.2 |
| C=CC(=N)C/C=C(/C)O | 75.4 | 12.5 |
| C.C=CC1=NC(=O)CC1 | 86.4 | -0.5 |

* * *

Reactions of C#N.C=CCC=N

| product | barrier (kcal/mol) | reaction energy (kcal/mol) |
|---|---|---|
| N=C/C=C/CC=N | 33.0 | -12.9 |
| C=C/C=C/NC=N | 33.2 | -19.0 |
| C=NC/C=C\C=N | 43.5 | -2.6 |
| C=CC/C=N/C=N | 50.7 | -10.5 |
| C=CC/C=N\C=N | 51.5 | -8.3 |
| NC1CC=CC=N1 | 56.9 | -26.9 |

* * *

Reactions of C[SiH]1NCCCS1

| product | barrier (kcal/mol) | reaction energy (kcal/mol) |
|---|---|---|
| C=CCN[SiH](C)S | 71.3 | 15.4 |
| CCCN[Si](C)=S | 72.2 | -3.1 |
| C=CCS[SiH](C)N | 75.1 | 10.1 |
| C[C@@H]1CN[Si@H](C)S1 | 81.8 | -0.5 |
| C=N[SiH](C)SCC | 104.0 | 19.1 |
| C=CC[NH2+][SiH](C)[S-] | 122.6 | 24.7 |